Isomers by computed energy, kcal/mol (gas phase, no zero-point energy; best shapes found)

| isomer | energy |
|---|---|
| C/C=C\C=C\C(N)=O | 0 |
| C=C[C@@H]1C[C@H]1C(N)=O | 9 ± 1 |
| O=C1NCC[C@@H]2C[C@@H]12 | 32 ± 1 |
| C=CCCC1OC1=N | 45 ± 1 |
| N=C1OCC[C@@H]2C[C@@H]12 | 50 ± 1 |

| isomer | energy |
|---|---|
| C=CC(N=O)C(=O)F | 0 |
| O=NC1(F)C=CCO1 | 6 ± 1 |
| ON1[C@@H]2C=CO[C@@]21F | 18 ± 1 |

| isomer | energy |
|---|---|
| CCC(C)=C(Cl)Cl | 0 |
| CC[C@@]1(Cl)C[C@@H]1Cl | 8 ± 1 |
| CCC1CC1(Cl)Cl | 10 ± 1 |

| isomer | energy |
|---|---|
| C=NOC/C=C(/C)CC=N | 0 |
| C=NOC/C=C(\C)CC=N | 1 ± 1 |
| C=CC(C)(CC=N)CN=O | 9 ± 1 |

| isomer | energy |
|---|---|
| C[Si@@]1(O)COC[C@H](O)C1 | 0 |
| OC[Si@@H]1COC[C@H](O)C1 | 51 ± 1 |
| C=C(O)C[SiH](CO)CO | 54 ± 1 |
| C[SiH](CO)COCC=O | 62 ± 1 |

| isomer | energy |
|---|---|
| CCCC1=[S+]C([O-])=C(C)C1=S | 0 |
| CCCSC1=C(C)C(=O)C1=S | 7 ± 2 |
| CCCS/C(C#[S+])=C(\C)[C][O-] | 24 ± 2 |

| isomer | energy |
|---|---|
| CC(CC(=O)C=N)N(C)O | 0 |
| C[C@@H]1C[C@@]2(CNO2)ON1C | 39 ± 1 |
| CC(CC1=CNO1)N(C)O | 59 ± 1 |
| C[C@@H](C[C@H]1[C]NO1)N(C)O | 88 ± 1 |

| isomer | energy |
|---|---|
| C/C(Br)=C/C(O)CC=O | 0 |
| C=COC(C)(Br)CC=O | 6 ± 1 |
| C=COC(C)(Br)/C=C/O | 13 ± 1 |

| isomer | energy |
|---|---|
| CC(=O)[C@@H]([C@@H](C)Br)C(C)(C)C | 0 |
| CC(Br)/C(=C\CO)C(C)(C)C | 16 ± 1 |
| C[C@@H](Br)[C@H]([C@H]1CO1)C(C)(C)C | 26 ± 1 |

| isomer | energy |
|---|---|
| CO/N=C(/Cl)C=S | 0 |
| CS/C=C(/Cl)N=O | 2 ± 1 |
| CSC(Cl)C#[N+][O-] | 3 ± 1 |
| CSC1ON=C1Cl | 4 ± 1 |
| CC(Cl)(C=S)N=O | 4 ± 1 |
| O=NCS/C=C/Cl | 9 ± 1 |